Calculated reaction path (gas phase, electronic energies; machine-learned potential, ±0.4 kcal/mol)

CC(C#N)CO → C=O.CC=C=N (loss of formaldehyde)

Reactant (Å):
C 1.181 -0.267 -1.067
C 0.437 -0.043 0.248
C 0.407 1.379 0.604
N 0.325 2.500 0.880
C -1.002 -0.561 0.173
O -1.690 -0.435 1.394
H 0.666 0.233 -1.886
H 2.195 0.122 -1.015
H 1.230 -1.332 -1.284
H 0.939 -0.570 1.061
H -1.527 -0.051 -0.641
H -0.971 -1.625 -0.056
H -1.833 0.499 1.570

Transition state (Å), 54.4 kcal/mol above it:
C 1.043 -0.159 -1.338
C 0.845 -0.053 0.151
C 0.477 1.110 0.744
N -0.212 1.903 1.312
C -1.213 -0.701 0.507
O -1.883 0.110 1.206
H 0.406 0.550 -1.865
H 2.076 0.031 -1.619
H 0.786 -1.164 -1.672
H 1.433 -0.716 0.776
H -1.364 -0.730 -0.576
H -0.843 -1.620 0.967
H -1.193 1.285 1.385

Product (Å), at +42.3 kcal/mol:
C 1.296 -0.057 -1.373
C 1.194 0.073 0.122
C 0.462 0.991 0.715
N -0.167 1.890 1.254
C -1.752 -0.965 0.569
O -2.349 -0.166 1.251
H 0.654 0.666 -1.870
H 2.319 0.112 -1.707
H 1.004 -1.054 -1.704
H 1.775 -0.580 0.759
H -1.724 -0.881 -0.527
H -1.220 -1.818 1.010
H -1.132 1.635 1.480

Changing bonds at start, saddle and product (Å; atoms numbered as listed): C2-C5 1.53, 2.19, 3.15; O6-H13 0.96, 1.37, 2.19; N4-H13 3.02, 1.16, 1.02